Calculated reactions, lowest barriers found (gas phase, electronic energies; products apart)

reactant: CC#CC1C=CC=CC=C1
product: CC#C[C@@H]1[C@H]2C=CC=C[C@@H]12
barrier: 41 ± 2 kJ/mol
reaction energy: +14 ± 2 kJ/mol

reactant: CC#CC1C=CC=CC=C1
product: CC#CC1=CC=CCC=C1
barrier: 150 ± 2 kJ/mol
reaction energy: -16 ± 2 kJ/mol

reactant: CC#CC1C=CC=CC=C1
product: C=C=C1[C@H]2C=CC=CC[C@@H]12
barrier: 266 ± 2 kJ/mol
reaction energy: +95 ± 2 kJ/mol


reactant: Cc1ccc(NC(=S)NC(=O)O)cc1
product: Cc1ccc(/N=C(/S)NC(=O)O)cc1
barrier: 175 ± 4 kJ/mol
reaction energy: +63 ± 4 kJ/mol

reactant: Cc1ccc(NC(=S)NC(=O)O)cc1
product: Cc1ccc(NC(N)=S)cc1.O=C=O
barrier: 230 ± 4 kJ/mol
reaction energy: 0 ± 4 kJ/mol

reactant: Cc1ccc(NC(=S)NC(=O)O)cc1
product: Cc1ccc([NH2+]C(=S)/N=C(\[O-])O)cc1
barrier: 233 ± 4 kJ/mol
reaction energy: +126 ± 4 kJ/mol

reactant: Cc1ccc(NC(=S)NC(=O)O)cc1
product: Cc1ccc(N=C=S)cc1.NC(=O)O
barrier: 243 ± 4 kJ/mol
reaction energy: +69 ± 4 kJ/mol

reactant: Cc1ccc(NC(=S)NC(=O)O)cc1
product: Cc1ccc(NC(=S)N=C=O)cc1.O
barrier: 263 ± 4 kJ/mol
reaction energy: +115 ± 4 kJ/mol


reactant: CC1CCC=C(O)N1
product: CC(N)CCC=C=O
barrier: 183 ± 2 kJ/mol
reaction energy: +72 ± 2 kJ/mol

reactant: CC1CCC=C(O)N1
product: CC1CCCC(=O)N1
barrier: 191 ± 2 kJ/mol
reaction energy: -93 ± 2 kJ/mol

reactant: CC1CCC=C(O)N1
product: C=CCCCC(=N)O
barrier: 260 ± 2 kJ/mol
reaction energy: +24 ± 2 kJ/mol

reactant: CC1CCC=C(O)N1
product: CC1CCC=C([OH2+])[N-]1
barrier: 287 ± 2 kJ/mol
reaction energy: +277 ± 2 kJ/mol

reactant: CC1CCC=C(O)N1
product: CC1CCCC(O)=N1
barrier: 314 ± 2 kJ/mol
reaction energy: -51 ± 2 kJ/mol

reactant: CC1CCC=C(O)N1
product: C/C=C/C/C=C(\N)O
barrier: 344 ± 2 kJ/mol
reaction energy: +72 ± 2 kJ/mol

reactant: CC1CCC=C(O)N1
product: C/C=N\C(O)=C/CC
barrier: 430 ± 2 kJ/mol
reaction energy: +79 ± 2 kJ/mol